Addition: 6 computed examples (gas phase, electronic energies; relative to separate molecules; from a machine-learned potential)

(reaction energy; kcal/mol)
C=C1COC1S.S=C1C=NPC1 | C[C@@]1([C@H]2N=PCC2=S)CO[C@H]1S | -26.2 ± 0.8
CC(=O)N(C)N.NC#CSCS | CN(N)C(C)(O)C(=C=N)SCS | -9.2 ± 0.8
CC#C/N=C\P.FC1=CN=[PH]=C1F | CC#C[N-][C@@H](P)[C@]1(F)[PH]#[N+]C=C1F | 23.8 ± 2.2
CSN1CC1S.O=CS | CSN1C[C@@H]1S[C@H](O)S | -8.3 ± 0.6
C=CC(=C)CF.OC(=S)C(O)Br | C=C(CF)[C@@H](C)O[C@H](Br)C(O)=S | -11.2 ± 0.8
C=C/C(O)=C/O.ClNC1CO1 | C/C=C(/O)[C@@H](O)[C@@]1(NCl)CO1 | -24.5 ± 0.8